Lowest calculated barriers found (gas phase, no zero-point energy; reactants and products apart; closed-shell steps only)

# CCOC/C(C)=N\N
→ C=C(C)NN.CC=O: Ea = 62.6 ± 0.6 kcal/mol   energy change 14.0 ± 0.6 kcal/mol
→ C=C(COCC)NN: Ea = 68.5 ± 0.6 kcal/mol   energy change 10.0 ± 0.6 kcal/mol
→ CCOCC(C)N=N: Ea = 98.4 ± 0.6 kcal/mol   energy change 9.8 ± 0.6 kcal/mol

# C/N=C(\Cl)C#N.CC#CPO
→ CC#C[PH](O)(Cl)/C(C#N)=N\C: Ea = 17.4 ± 0.8 kcal/mol   energy change -10.5 ± 0.8 kcal/mol
→ CC#CP(O)C(=N)/C(Cl)=N/C: Ea = 33.7 ± 0.8 kcal/mol   energy change -22.0 ± 0.8 kcal/mol
→ C=C=C(PO)C(=N)/C(Cl)=N/C: Ea = 35.6 ± 0.8 kcal/mol   energy change -13.0 ± 0.8 kcal/mol
→ C=C=C(PO)C(Cl)(C#N)NC: Ea = 36.5 ± 0.8 kcal/mol   energy change -13.9 ± 0.8 kcal/mol
→ CC#CPOC(=N)/C(Cl)=N/C: Ea = 52.9 ± 0.8 kcal/mol   energy change -13.7 ± 0.8 kcal/mol

# C=CCP(O)CS
→ C=CC[PH]1(O)CS1: Ea = 29.0 ± 0.5 kcal/mol   energy change 14.6 ± 0.5 kcal/mol
→ C=CC.O=PCS: Ea = 31.2 ± 0.5 kcal/mol   energy change 20.8 ± 0.5 kcal/mol
→ CC1CP(O)CS1: Ea = 51.1 ± 0.5 kcal/mol   energy change -21.5 ± 0.5 kcal/mol

# Br/C=C\C1=CC1.C=NCNOC
→ CONCN1C[C@@H]2CC2=C[C@H]1Br: Ea = 24.8 ± 0.8 kcal/mol   energy change -42.0 ± 0.8 kcal/mol

# CCSCC1(C)CC(C)=NS1
→ CCSCC1(C)C=C(C)N=[SH]1: Ea = 55.9 ± 0.8 kcal/mol   energy change 43.3 ± 0.8 kcal/mol
→ CCS/C=C(\C)C/C(C)=N\S: Ea = 68.0 ± 0.8 kcal/mol   energy change 20.5 ± 0.8 kcal/mol
→ C=C(CSCC)C/C(C)=N\S: Ea = 70.6 ± 0.8 kcal/mol   energy change 23.6 ± 0.8 kcal/mol
→ CCSCC(C)/C=C(/C)N=S: Ea = 90.6 ± 0.8 kcal/mol   energy change 37.7 ± 2.1 kcal/mol

# CC[C@@H](C)S[C@H](S)CCl
→ CCC(C)S.S=CCCl: Ea = 36.2 ± 0.6 kcal/mol   energy change 22.9 ± 0.6 kcal/mol
→ C=C(S)SC(C)CC.Cl: Ea = 60.6 ± 0.6 kcal/mol   energy change 15.3 ± 0.6 kcal/mol
→ CCC(C)S/C=C\Cl.S: Ea = 61.7 ± 0.6 kcal/mol   energy change 19.1 ± 0.6 kcal/mol
→ CCC(C)S/C=C/Cl.S: Ea = 62.4 ± 0.6 kcal/mol   energy change 20.1 ± 0.6 kcal/mol
→ C=CCC.SC(S)CCl: Ea = 70.2 ± 0.6 kcal/mol   energy change 25.6 ± 0.6 kcal/mol
→ CCCC.S=C(S)CCl: Ea = 75.3 ± 2.1 kcal/mol   energy change 15.8 ± 0.6 kcal/mol
→ CCC(C)SC=S.CCl: Ea = 79.5 ± 2.1 kcal/mol   energy change 16.3 ± 0.6 kcal/mol

# CC#C[SiH2]NCCF
→ C=CN[SiH2]C#CC.F: Ea = 64.2 ± 0.6 kcal/mol   energy change 8.0 ± 0.6 kcal/mol
→ CC=C=[SiH2].N=CCF: Ea = 68.0 ± 0.6 kcal/mol   energy change 65.8 ± 0.6 kcal/mol
→ CC#C[SiH](F)NCC: Ea = 74.6 ± 0.6 kcal/mol   energy change -57.8 ± 0.6 kcal/mol
→ CC1=C[SiH2]NC1CF: Ea = 77.9 ± 2.1 kcal/mol   energy change -23.1 ± 0.6 kcal/mol
→ C=CF.CC#C[SiH2]N: Ea = 78.0 ± 0.6 kcal/mol   energy change 16.9 ± 0.6 kcal/mol
→ C=N[SiH2]C#CC.CF: Ea = 86.3 ± 0.6 kcal/mol   energy change 27.8 ± 0.6 kcal/mol

# CN(O)P(O)C(C)(C)O
→ CN=P(O)(O)C(C)(C)O: Ea = 46.9 ± 2.1 kcal/mol   energy change -57.3 ± 0.6 kcal/mol
→ C=NP(O)C(C)(C)O.O: Ea = 57.9 ± 0.6 kcal/mol   energy change -25.9 ± 0.6 kcal/mol
→ CC(C)O.CN(O)P=O: Ea = 62.6 ± 0.7 kcal/mol   energy change 1.5 ± 0.6 kcal/mol
→ C=C(C)P(O)N(C)O.O: Ea = 72.5 ± 0.6 kcal/mol   energy change 12.4 ± 0.6 kcal/mol
→ C=[NH+]P([O-])C(C)(C)O.O: Ea = 75.2 ± 0.7 kcal/mol   energy change -10.6 ± 0.6 kcal/mol
→ C.C/C([O-])=P(\O)=[N+](\C)O: Ea = 86.5 ± 0.7 kcal/mol   energy change 13.7 ± 0.6 kcal/mol